Reactions found by calculation (electronic energies, gas phase; relative to separate molecules; closed-shell steps only; ±0.8 kcal/mol)

CC(C)(C)N[NH2:1].F/[CH:2]=[CH:3]\CNS → CC(C)(C)N[NH:1][CH:2](F)[CH2:3]CNS (addition): broken N1-H4; formed N1-C2, H4-C3; Ea = 48.9 kcal/mol   ΔE = -29.6 kcal/mol